Calculated reactions, lowest barriers found (electronic energies, gas phase; relative to the pair in contact; products in contact; from a machine-learned potential, ±0.03 eV)

product, reaction energy, barrier (eV)

C=[OH+].CC(Cl)c1ccc(C(F)(F)F)cc1
C=O.C[CH+]c1ccc(C(F)(F)F)cc1.Cl	+0.14	0.22  (loss of hydrogen chloride)

---

CC(F)Cl.C[C+](C)C
C[C+](C)CC(C)F.Cl	+0.03	1.81
CC[C+](C)C.FCCl	+0.22	2.29

---

C[C+](C)C.ClCCC1CC1
CC(C)(C)CC[CH+]CCCl	-0.82	0.07